Computed reactions and their energies (gas phase, no zero-point energy; relative to separate molecules; products apart, ions in contact; closed-shell steps only)

reaction, reaction energy (kcal/mol)
C/C(S)=N/CO.CO/N=C(\O)P -> C/C(S)=[NH+]/CO.CO/N=C(\[O-])P | 2.2 ± 0.8
C/C(S)=N/CO.CO/N=C(\O)P -> C=C(S)N(CO)C(O)(P)NOC | 9.4 ± 0.8
CC[C@@H](C)[C@@H](O)[C@@H](C)O -> C=C[C@H](O)[C@H](C)CC.O | 16.5 ± 0.4
CC[C@@H](C)[C@@H](O)[C@@H](C)O -> C/C=C(/O)C(C)CC.O | 10.3 ± 0.4
C[Si@H]1[C@H](N)[C@@H]1N=C=O -> C[SiH](C=N)/C=N\C=O | 1.0 ± 0.6